Calculated reactions, lowest barriers found (electronic energies, gas phase; products apart; closed-shell steps only; machine-learned potential)

reaction, reaction energy, barrier (kcal/mol)
O=C(O)[C@@H]1C(=O)OC[C@H]1Cl >> O=C=O.OC1=CC(Cl)CO1  13 ± 1  28 ± 1
O=C(O)[C@@H]1C(=O)OC[C@H]1Cl >> Cl.O=C(O)C1C=COC1=O  18 ± 1  68 ± 1
O=C(O)[C@@H]1C(=O)OC[C@H]1Cl >> O=C(O)C1=C(O)OCC1Cl  9 ± 1  71 ± 1
O=C(O)[C@@H]1C(=O)OC[C@H]1Cl >> O=C1CC(Cl)CO1.O=C=O  -8 ± 1  76 ± 1
O=C(O)[C@@H]1C(=O)OC[C@H]1Cl >> O=C[C@@H](Cl)[C@@H](C=O)C(=O)O  23 ± 1  84 ± 1
O=C(O)[C@@H]1C(=O)OC[C@H]1Cl >> O=C(O)[C@H]1COC(=O)[C@@H]1Cl  2 ± 1  84 ± 1
O=C1OC[C@@H](C2CC2)[C@H]1B(O)O >> OB(O)OC1=CC(C2CC2)CO1  4 ± 1  40 ± 1
O=C1OC[C@@H](C2CC2)[C@H]1B(O)O >> C=C(C)[C@@H]1COC(=O)[C@@H]1B(O)O  -8 ± 1  76 ± 2
O=C1OC[C@@H](C2CC2)[C@H]1B(O)O >> O=C=C(B(O)O)C(CO)C1CC1  29 ± 1  83 ± 1
O=C1OC[C@@H](C2CC2)[C@H]1B(O)O >> CC/C=C1/COC(=O)C1B(O)O  -5 ± 1  86 ± 2
O=C1OC[C@@H](C2CC2)[C@H]1B(O)O >> O=C[C@H](B(O)O)[C@@H](C=O)C1CC1  26 ± 1  92 ± 1
O=C1OC[C@@H](S)[C@@H]1C(F)(F)F >> O=C1S[C@H](CO)[C@@H]1C(F)(F)F  14 ± 1  54 ± 1
O=C1OC[C@@H](S)[C@@H]1C(F)(F)F >> O[C@@]12OC[C@@H](S1)[C@@H]2C(F)(F)F  31 ± 1  64 ± 1
O=C1OC[C@@H](S)[C@@H]1C(F)(F)F >> O/C(=C/C(F)(F)F)OCC=S  40 ± 1  67 ± 1
O=C1OC[C@@H](S)[C@@H]1C(F)(F)F >> F.O=C1OCC(S)C1=C(F)F  28 ± 1  72 ± 1
O=C1OC[C@@H](S)[C@@H]1C(F)(F)F >> OC1=C(C(F)(F)F)C(S)CO1  18 ± 1  76 ± 1
O=C1OC[C@@H](S)[C@@H]1C(F)(F)F >> O=C=C(C(S)CO)C(F)(F)F  30 ± 1  80 ± 1
O=C1OC[C@@H](S)[C@@H]1C(F)(F)F >> O=C[C@@H](S)[C@@H](C=O)C(F)(F)F  24 ± 1  84 ± 1
O=C1OC[C@@H](S)[C@@H]1C(F)(F)F >> O=C(CC(F)(F)F)OCC=S  15 ± 1  85 ± 1
O=C1OC[C@@H](S)[C@@H]1C(F)(F)F >> COC(=O)C(C=S)C(F)(F)F  18 ± 1  88 ± 1
O=C1OCCC1B(O)O >> O=C=CCCOB(O)O  9 ± 1  47 ± 1
O=C1OCCC1B(O)O >> OB1O[C@@]2(O)OCC[C@@H]12  32 ± 1  51 ± 1
O=C1OCCC1B(O)O >> O=C1C=CCO1.OBO  36 ± 1  73 ± 1
O=C1OCCC1B(O)O >> O=C=C(CCO)B(O)O  29 ± 1  83 ± 1
O=C1OCCC1B(O)O >> O=CCC(C=O)B(O)O  22 ± 1  84 ± 1
O=C1OCCC1B(O)O >> C=CC(B(O)O)C(=O)O  10 ± 1  92 ± 1
CC(=O)C[C@@H]1COC(=O)[C@H]1C(=O)O >> C[C@@]1(O)C[C@@H]2COC(=O)C2=C(O)O1  9 ± 1  40 ± 1
CC(=O)C[C@@H]1COC(=O)[C@H]1C(=O)O >> CC1=C[C@@H]2COC(=O)[C@H]2C(O)(O)O1  17 ± 1  56 ± 1
CC(=O)C[C@@H]1COC(=O)[C@H]1C(=O)O >> CC(=O)CC1COC(=O)C1=C=O.O  33 ± 1  67 ± 1
O=C1CC(F)CO1 >> F.O=C1C=CCO1  10 ± 1  59 ± 1
O=C1CC(F)CO1 >> F.O=C1CC=CO1  12 ± 1  67 ± 1
O=C1CC(F)CO1 >> OC1=CC(F)CO1  20 ± 1  77 ± 1
O=C1CC(F)CO1 >> O=C=CC(F)CO  30 ± 1  78 ± 1
O=C1CC(F)CO1 >> C=CCOC(=O)F  11 ± 1  78 ± 1
O=C1CC(F)CO1 >> O=CCC(F)C=O  23 ± 1  82 ± 1
O=C1CC(F)CO1 >> FC1CC1.O=C=O  11 ± 1  90 ± 1
O=C1CC(F)CO1 >> C=C(F)CC(=O)O  6 ± 1  94 ± 1